[1,3] shift of a group, calculated (gas phase, electronic energies; closed-shell steps only)

barrier, reaction energy in kcal/mol
CCC(=N)OCBr → CCC(=O)NCBr: 60 ± 1, -18 ± 1
COC(=N)CCF → CNC(=O)CCF: 57 ± 1, -17 ± 1
C=C(C)C(O)S → C/C(=C\O)CS: 61 ± 2, -1 ± 1
CC(=N)OCC(F)(F)F → CC(=O)NCC(F)(F)F: 59 ± 1, -17 ± 1
CC(=N)OCO → CC(=O)NCO: 53 ± 1, -13 ± 1
CC(=N)OCCCl → CC(=O)NCCCl: 57 ± 1, -17 ± 1
CC(=N)OC[SiH3] → CC(=O)NC[SiH3]: 52 ± 1, -18 ± 1
COC(=N)CC(C)C → CNC(=O)CC(C)C: 57 ± 1, -16 ± 1
CCOC(=N)CCF → CCNC(=O)CCF: 56 ± 1, -17 ± 1
COC(=N)CF → CNC(=O)CF: 57 ± 1, -18 ± 1
CC1=CO[C@H](C)[C@@H]1O[SiH3] → CC1=C[C@@H](C)O[C@H]1O[SiH3]: 50 ± 1, -6 ± 1
C=C(Br)/C(NO)=C(\C)O → C=C(Br)C(=N)C(C)(O)O: 35 ± 1, -42 ± 1
N=C(C[N+](=O)[O-])OCc1ccc(N)cc1 → C=[N+]([O-])OC(=N)OCc1ccc(N)cc1: 77 ± 1, 20 ± 1
C/C=C(/CC)OC1=CCCO1 → C/C=C(/CC)C1CCOC1=O: 63 ± 1, -31 ± 1
FC(Br)(N=S)C1C=C1 → F/C(=N/SBr)C1C=C1: 28 ± 2, -26 ± 2
C#CC(N)Br → NC=C=CBr: 32 ± 1, -1 ± 1
COCC(=N)OCCF → COCC(=O)NCCF: 59 ± 1, -16 ± 1
OC(O)C#CCS → OC=C=C(O)CS: 62 ± 1, -1 ± 1
COC(=N)CCN → CNC(=O)CCN: 57 ± 1, -18 ± 1
COC(=N)CBr → CNC(=O)CBr: 57 ± 1, -17 ± 1